Calculated reaction path (electronic energies, gas phase; ±0.5 kcal/mol)

NON1CC1=C=O → O=C([NH2+][O-])C1=NC1 ([2,3] sigmatropic shift)

11
reactant, positions in Å
N 0.472 0.585 1.875
O 0.720 -0.727 1.465
N 0.398 -1.066 0.064
C 0.785 -0.048 -0.923
C -0.614 -0.214 -0.518
C -1.821 -0.439 -0.970
O -2.936 -0.509 -1.278
H 1.108 1.210 1.391
H -0.481 0.820 1.606
H 1.293 0.838 -0.567
H 1.137 -0.457 -1.859

11
transition state, 2.7 kcal/mol above the reactant
N -0.122 0.535 1.675
O 0.722 -0.436 1.564
N 0.547 -1.336 -0.136
C 1.127 -0.304 -1.018
C -0.309 -0.533 -0.842
C -1.478 0.051 -0.708
O -2.564 0.472 -0.766
H 0.044 1.368 1.121
H -1.090 0.286 1.841
H 1.597 0.530 -0.509
H 1.589 -0.639 -1.937

11
product, -24.6 kcal/mol relative to the reactant
N -0.834 1.099 0.797
O 0.057 0.735 1.786
N 0.601 -1.876 -0.759
C 1.482 -0.609 -0.904
C 0.159 -0.773 -0.352
C -1.076 -0.235 0.231
O -2.131 -0.778 0.346
H -0.426 1.762 0.131
H -1.712 1.472 1.166
H 2.333 -0.550 -0.241
H 1.611 -0.252 -1.916

Changing bonds at start, saddle and product (Å; atoms numbered as listed): O2–N3 1.48, 1.93, 3.69; N1–C6 3.79, 2.78, 1.47